Calculated relative energies of isomers, eV (gas phase, electronic energies; best shapes found; ±0.019 eV)

| isomer | energy |
|---|---|
| CC1(C)[C@@H]2NC(=O)[C@@]21F | 0.00 |
| C[C@@]1(C=N)C[C@]1(F)C=O | 0.01 |
| CC(C)(C=N)C(F)=C=O | 0.23 |

| isomer | energy |
|---|---|
| C=CSC(N)=S | 0.00 |
| C=CSC(=N)S | 0.51 |
| N[C@@]12SC[C@@H]1S2 | 0.75 |
| C/C=[S+]\C(=N)[S-] | 1.35 |